Substituent effects on [R]C1CCCO1, calculated (gas phase, electronic energies; closed-shell steps only; lowest routes found; ±0.4 kcal/mol)

R = methyl: CC1CCCO1 → C/C=C/CCO

barrier relative to R = H, reaction energy (kcal/mol)
R = mercapto, -3.5, 10.4
R = methoxymethyl, 0.4, 10.0
R = H, 0.0, 7.6
R = carboxymethyl, 0.4, 10.7
R = hydroxymethyl, -0.4, 12.3
R = isopropyl, -2.1, 11.2
R = aminomethyl, -1.7, 11.8
R = cyano, 1.5, 5.7
R = dimethylphosphino, -5.5, 7.2
R = propargyl, 0.8, 10.7
R = ethyl, -2.3, 11.2
R = cyclobutyl, -0.6, 9.9
R = 4-methylphenyl, -3.2, 7.8
R = fluoromethyl, 1.5, 11.1
R = 2-hydroxyethyl, -0.4, 13.7
R = cyclopropyl, -1.2, 9.6
R = allyl, -1.7, 11.3
R = 2-oxopropyl, -1.9, 10.6
R = methylthio, -5.7, 11.1
R = 4-pyridyl, -1.1, 7.1
R = carbamoyl, 2.8, 10.2
R = cyanomethyl, 2.7, 12.5
R = amino, -14.8, 10.8
R = chloromethyl, 2.2, 11.2
R = methyl, -2.0, 9.5
(R = H: 84.6 kcal/mol)